Calculated relative energies of isomers, kcal/mol (gas phase, electronic energies; best shapes found; ±0.6 kcal/mol)

| isomer | energy |
|---|---|
| CC#CNC(N)CC | 0.0 |
| CC#CN(N)CCC | 26.0 |
| C=C[C]N(N)CCC | 38.2 |
| C/C=[C-]/[N+](=N)CCC | 38.7 |